Calculated relative energies of isomers, kcal/mol (electronic energies, gas phase; best shapes found; from a machine-learned potential)

isomer,energy
N=C1CC=CC(=O)CC1,0.0
C=CCC(=O)CCC#N,1.7 ± 0.6
C=C/C=C1\CCC(=N)O1,5.3 ± 0.6
C=C/C=C1/CCC(=N)O1,5.7 ± 0.6
N#CCCC1C=CCO1,5.7 ± 0.6
C=C/C=C(/O)CCC#N,7.8 ± 0.6
CC1CC(=O)CC=C=N1,25.4 ± 0.6

isomer,energy
CC1=NCOC1(N)CCP,0.0
C[C@@]12NCO[C@]1(CCP)N2,24.6 ± 0.7
CC1=NC1(CCP)OCN,39.1 ± 0.7
C=C1NC1(CCP)OCN,48.9 ± 0.7

isomer,energy
COC[C@@H]1CNC[C@@H]1C,0.0
C=C(COC)C(C)CN,9.7 ± 0.6
COC[C@@]1(C)NC[C@@H]1C,13.6 ± 0.6

isomer,energy
COC(=O)C1CCS(=O)(=O)C1,0.0
COC(=O)/C=C/CS(C)(=O)=O,14.7 ± 0.8
COC(=O)C/C=C/S(C)(=O)=O,17.8 ± 0.8
COC(=O)/C=C/C=S(C)(=O)O,52.7 ± 0.8
COC(O)=C=CCS(C)(=O)=O,57.4 ± 0.8

isomer,energy
COC(=O)CCF,0.0
COCCC(=O)F,5.8 ± 0.5
COCC(=O)CF,26.6 ± 0.5
COC/C(O)=C\F,35.7 ± 0.5
CO/C=C(/O)CF,36.5 ± 0.5

isomer,energy
FCC/C=C/c1cccs1,0.0
FC/C=C\C=C1/CC=CS1,19.5 ± 0.7
F[C@@H]1C[C@H]1/C=C1\CC=CS1,30.4 ± 0.7
FCC[C@@H]1C=C2SC=C[C@H]21,39.7 ± 0.7

isomer,energy
CN1CC(CS(C)(=O)=O)C1,0.0
CN(C)[C@@H]1C[C@H]1S(C)(=O)=O,1.9 ± 0.7
CN(C)C/C=C\S(C)(=O)=O,3.0 ± 0.7
C[N+](C)=CCC=S(C)(=O)[O-],35.1 ± 0.7
CN(C)/C=C/C=S(C)(=O)O,39.7 ± 0.7
CN(C)CC=C=S(C)(=O)O,59.6 ± 0.7

isomer,energy
CC(=O)C(C)C,0.0
CC(C)=C(C)O,10.8 ± 0.2
C=C(O)C(C)C,11.1 ± 0.2
CC1OC1(C)C,21.3 ± 0.2
C/C=C(\C)OC,22.7 ± 0.2

isomer,energy
CC(=O)NC/C=C\P(C)(C)=O,0.0
CC(=O)N[C@@H]1C[C@@H]1P(C)(C)=O,3.8 ± 0.8
CC(=O)N/C=C/C=P(C)(C)O,31.4 ± 0.8

isomer,energy
CC(=O)/C(=C\O)CC(C)CS,0.0
C/C(O)=C(/C=O)CC(C)CS,0.5 ± 0.8
CC(=O)[C@@H](C=O)C[C@H](C)CS,5.0 ± 0.8